Addition, calculated reaction energy and barrier (electronic energies, gas phase; relative to separate molecules; closed-shell steps only; machine-learned potential)

reaction energy, barrier in kcal/mol
NCc1ccccc1.[CH2-][S+](C)C | [CH2-][S+](C)CC1C=CCC(CN)=C1 | +9.4 ± 0.8 | 75.7 ± 0.8
C#C[C@H]1C[C@@H]1C.C=C(C)PCBr | C=C(C/C(C)=P/CBr)[C@H]1C[C@@H]1C | -36.2 ± 0.8 | 27.7 ± 0.8
C=C/C=C/N=N.F/C=C1\NCS1 | C=C/C=C/[N-]NC(F)C1=[NH+]CS1 | +9.4 ± 2.2 | 18.5 ± 0.9
C[C@H]1[C@H]2C[C@@]12O.S=NOC1CC1 | C[C@H]1[C@H]2C[C@@]12OSNOC1CC1 | -9.2 ± 0.8 | 43.3 ± 0.9
C=NC(S)CO.ON/C=C/Br | OC[C@H](S)NC[C@@H](Br)/C=N/O | -37.3 ± 0.8 | 19.1 ± 0.8
O=CNC(=O)F.Oc1ccco1 | O=CN[C@](O)(F)[C@H]1C=COC1=O | -15.1 ± 0.8 | 20.7 ± 0.8
FC(F)C1C=CCC1.[CH2-][S+](C)C | [CH2-][S+](C)CC1CCC(C(F)F)C1 | -21.7 ± 0.8 | 28.9 ± 0.8
CC(F)(S)NO.O=CCP | C[C@](F)(S)NO[C@H](O)CP | -12.4 ± 0.7 | 39.2 ± 0.7
C=C1CC1=N.N/N=C(\O)S | C=C1C/C1=N/C(O)(S)NN | -7.6 ± 0.7 | 44.4 ± 0.7
N=CON.OC/N=C/F | NO[C@H](N)[C@H](F)/N=C\O | -24.9 ± 0.6 | 41.6 ± 0.7
CCCNPS.Cc1nsc(Br)c1Cl | CCCN(PS)C1(C)NSC(Br)=C1Cl | +12.7 ± 1.0 | 61.5 ± 1.0
C=C=CC(=N)Cl.CP(O)C(P)S | C/C(=C\C(=N)Cl)OP(C)C(P)S | -31.0 ± 0.8 | 55.3 ± 0.9
CC1BOSC1.CCOC#CBr | CCO[C][C@H](Br)B1OSC[C@H]1C | -28.6 ± 0.8 | 21.6 ± 0.9
C=C=CC(=N)Cl.CP(O)C(P)S | C=C(/C=C(\N)Cl)CP(O)C(P)S | -33.6 ± 0.8 | 56.6 ± 0.9
C=CC(C)(O)S.C=CC(F)C=S | CC(O)(S)CCC/C=C(/F)C=S | -30.4 ± 0.8 | 32.4 ± 0.9